Loss of ethylene, calculated barrier (electronic energies, gas phase; closed-shell steps only)

barrier in kcal/mol
- CCN1CCSC1(F)Br → C=C.FC1(Br)NCCS1: 81.1 ± 0.6
- C=CC(=N)SCC(O)CNC → C=C.CNCC(O)CSC#N: 104.9 ± 0.8
- CCN1CC=C1C=S → C=C.S=CC1=NCC1: 52.9 ± 0.6
- CCOC(C)P(C)Br → C=C.CC(O)P(C)Br: 69.8 ± 0.6
- CCOC(Cl)=C=C(C)C → C=C.CC(C)=CC(=O)Cl: 38.2 ± 0.6
- C=CC(=N)SCC(O)CNC → C=C.CNCC1CSC(=N)O1: 89.6 ± 0.8
- C=CC(O)CCC(=C)CC → C=C.C=C(CC)CCC=O: 88.8 ± 0.4
- CCC(N=O)(N=S)SC → C=C.CS/C(N=O)=N\S: 39.0 ± 2.1
- CCN1CC=C1C=S → C=C.S=CC1=CCN1: 77.3 ± 0.6
- C=NNCC → C=C.CN=N: 57.4 ± 0.4
- CCNC1(C)CS1 → C=C.CC1(N)CS1: 76.9 ± 0.5
- CCN1CC1(C)C → C=C.CC1(C)CN1: 71.6 ± 0.5